Isomers, calculated energies in kJ/mol (gas phase, electronic energies; best shapes found; machine-learned potential)

CC(=O)O[C@H]1C[C@H](C)CO1  0
C=C(C)CC(O)OC(C)=O  22 ± 2
C=C1OC[C@H](C)C[C@@H](O)O1  112 ± 2
CC1=C[C@H](O)O[C@@H](C)OC1  116 ± 2

C/C(Cl)=C(/F)C(=O)O  0
C[C@]1(Cl)OC(=O)[C@@H]1F  32 ± 2
C/C(O)=C(/F)C(=O)Cl  35 ± 2
CC(O)(Cl)C(F)=C=O  132 ± 2

CC(=O)OC(CBr)c1cccs1  0
CC(=O)OC1C=CS/C1=C\CBr  76 ± 4
C=C(O)OC(CBr)c1cccs1  117 ± 4
CC(=O)O[C@H]1[C@H](Br)[C@]12C=CCS2  136 ± 4
CC(=O)OC(=C=C/C=C\S)CBr  213 ± 4

C#CC(Cc1ccccc1)OC(C)=O  0
CC(=O)OC=C=CCc1ccccc1  6 ± 2
C=C1C=CC=CC1C=C=COC(C)=O  135 ± 2
CC(=O)O[C@H]1CC2=C[C@H]3C=C[C@@H]2C1=C3  205 ± 3

CC1CC2(CC2)C1=S  0
C=CC1=C(C(C)C)S1  65 ± 2
CC(C)C(=S)C1=CC1  97 ± 2
CC(C)=C(S)C1=CC1  102 ± 2
CC(C)C(S)=C1C=C1  138 ± 2

CC(=O)OCC(CC(=O)O)OC(C)=O  0
CC(=O)OCC(O)CC(=O)OC(C)=O  54 ± 2
CC(=O)OCC(C=C(O)O)OC(C)=O  76 ± 2